Calculated barriers (gas phase, no zero-point energy; relative to separate molecules; ±3 kJ/mol)

# CC(=O)O.N#CC=O
1. CC(=O)OC(O)C#N; Ea = 34 kJ/mol

---

# CC(=O)O.CS(=O)C#N
1. CC(=O)OC(=N)S(C)=O; Ea = 81 kJ/mol

---

# CC(=O)O.CN(C)C#N
1. CC(=O)OC(=N)N(C)C; Ea = 74 kJ/mol
2. C=C(O)OC(=N)N(C)C; Ea = 173 kJ/mol
3. CC(=O)/N=C(\O)N(C)C; Ea = 223 kJ/mol
4. CN(C#N)CC(C)(O)O; Ea = 348 kJ/mol

---

# CC(=O)O.N#CF
1. CC(=O)OC(=N)F; Ea = 34 kJ/mol
2. C=C(O)OC(=N)F; Ea = 150 kJ/mol
3. OC1CN=C(F)O1; Ea = 330 kJ/mol

---

# CC(=O)O.N#CC(F)F
1. CC(=O)OC(=N)C(F)F; Ea = 83 kJ/mol
2. C=C(O)OC(=N)C(F)F; Ea = 181 kJ/mol
3. CC(O)(O)N=C=C(F)F; Ea = 229 kJ/mol

---

# CC(=O)O.N#Cc1ccc(N)cc1
1. CC(O)(O)C1C=C(C#N)C=CC1=N; Ea = 178 kJ/mol
2. CC(=O)OC1CC(N)=CC=C1C#N; Ea = 201 kJ/mol
3. CC(=O)OC1CC(C#N)=CC=C1N; Ea = 229 kJ/mol
4. C[C@]1(O)O[C@H]2C=C(N)[C@@H]1C=C2C#N; Ea = 230 kJ/mol
5. CC(=O)O[C@H]1C=C(C#N)C=C[C@@H]1N; Ea = 272 kJ/mol

---

# CC(=O)O.N#CC1CCC1
1. C=C(O)OC(=N)C1CCC1; Ea = 189 kJ/mol
2. CC(=O)OC(=N)C1CCC1; Ea = 199 kJ/mol
3. CC(O)(O)N=C=C1CCC1; Ea = 215 kJ/mol

---

# CC(=O)O.N#CN
1. CC(=O)OC(=N)N; Ea = 67 kJ/mol
2. CC(O)(O)N=C=N; Ea = 135 kJ/mol
3. C=C(O)OC(=N)N; Ea = 166 kJ/mol
4. CC(=O)/N=C(/N)O; Ea = 226 kJ/mol